Easiest reactions found, calculated (electronic energies, gas phase; relative to separate molecules; closed-shell steps only; from a machine-learned potential, ±0.8 kcal/mol)

C=N[C@](C)(CC=O)[C@H](C)CC
* C=COC/N=C(\C)C(C)CC, activation energy 44.5 kcal/mol; energy change 8.5 kcal/mol
C1NCSNO1.CC1=C(C#N)N1
* C[C@]1([C@@H]2NCSNO2)NC1=C=N, activation energy 86.0 kcal/mol; energy change -26.3 kcal/mol